Loss of hydrogen bromide, calculated reaction energy and barrier (gas phase, electronic energies; products apart; closed-shell steps only; machine-learned potential)

reaction energy, barrier in kJ/mol
- COCCC(C)(P)Br → Br.COC/C=C(/C)P: 88 ± 3, 196 ± 2
- CC1=C(CBr)CC1 → Br.C=C1CC=C1C: 89 ± 2, 193 ± 2
- C=CO[C@@H](S)[C@H](C)Br → Br.C=CO/C(S)=C/C: 85 ± 3, 246 ± 2
- ClC1(Br)CCCS1 → Br.ClC1=CCCS1: 66 ± 2, 154 ± 2
- CCN(O)/N=C\Br → Br.CCN1N=CO1: 74 ± 2, 235 ± 2
- CC/C(C)=C(/CC)OBr → Br.C/C=C(/C)C(=O)CC: -110 ± 3, 47 ± 9